Loss of propene, calculated (electronic energies, gas phase; products apart; closed-shell steps only)

barrier, reaction energy in kJ/mol
C=CCSCNC | C=CC.CNC=S | 181 ± 2 | +7 ± 2
C/C=C(/Cl)SC(C)C | C=CC.CCC(=S)Cl | 194 ± 2 | +88 ± 2
CCCP(C#C/N=C\O)#[N+][S-] | C=CC.O/C=N\C=C=P#[N+][S-] | 222 ± 9 | +159 ± 9
C[SiH2]/C=N/C(C)(CN)C(C)C | C=CC.C[SiH2]C/N=C(/C)CN | 241 ± 3 | +88 ± 3
C#CC(C)(O)CC=C | C#CC(=C)O.C=CC | 252 ± 2 | +94 ± 1
CCCC(C)C(=C=O)CC | C/C=C(/C=O)CC.C=CC | 255 ± 9 | +71 ± 2
C=CC[C@]1(C)OCO[C@H]1O | C=C1OCOC1O.C=CC | 267 ± 2 | +105 ± 2
CCC(Cl)(C(=O)SC)C(C)C | C=CC.CC/C(Cl)=C(\O)SC | 278 ± 3 | +189 ± 3
CCCC(=C=C=O)OC | C=CC.COC#CC=O | 322 ± 2 | +203 ± 2
C=C(C)P(O)NC | C/N=P\O.C=CC | 341 ± 9 | +94 ± 2